Computed reactions and barriers (electronic energies, gas phase; reactants and products apart)

C#C[C@@:1]1([NH2:2])[C@H](N)[C@H](C)[S:3]1 → C#C[C:1]([C@H](N)[C@H](C)[SH:3])=[NH:2] (rearrangement): broken C1–S3, N2–H4; formed S3–H4; reaction energy 0 ± 1 kcal/mol; activation energy 27 ± 1 kcal/mol

C[C@@H]1S[C@@:2](N)(C#[CH:1])[C@@H:3]1[NH2:4] → CC(S[C:2](N)=C=[CH2:1])[CH:3]=[NH:4] (rearrangement): broken C2–C3, N4–H5; formed C1–H5; reaction energy 0 ± 1 kcal/mol; activation energy 51 ± 1 kcal/mol

C[C@H:4]1[C@@H](N)[C@:2](N)(C#[CH:1])[S:3]1 → C[C:4](C(N)[C:2](N)=C=[CH2:1])=[S:3] (rearrangement): broken C2–S3, C4–H5; formed C1–H5; reaction energy -2 ± 1 kcal/mol; activation energy 60 ± 1 kcal/mol

CC(C)N[C:4]#C[O:3][CH2:2][CH3:1] → CC(C)N[CH:4]=C=[O:3].[CH2:1]=[CH2:2] (loss of ethylene): broken C1–H5, C2–O3; formed C4–H5; reaction energy -8 ± 1 kcal/mol; activation energy 33 ± 1 kcal/mol

CC(C)N[C:3]#C[O:2][CH2:1]C → CC(C)N[C:3](=C=[O:2])[CH2:1]C ([1,3] shift of a group): broken C1–O2; formed C1–C3; reaction energy -37 ± 1 kcal/mol; activation energy 41 ± 2 kcal/mol

CCO[C:1]#CNC(C)[CH3:2] → CCO[C@H:1]1[C]N[C@@H](C)[CH2:2]1 (rearrangement): broken C2–H3; formed C1–C2, C1–H3; reaction energy -14 ± 1 kcal/mol; activation energy 47 ± 1 kcal/mol

CCOC#[C:1][NH:2]C(C)C → CCO[C]/[CH:1]=[N:2]\C(C)C ([1,2] hydrogen shift): broken N2–H3; formed C1–H3; reaction energy +20 ± 1 kcal/mol; activation energy 71 ± 1 kcal/mol

CCOC#C[NH:1][CH:2](C)[CH3:3] → CCOC#C[NH2:1].C[CH:2]=[CH2:3] (loss of propene): broken N1–C2, C3–H4; formed N1–H4; reaction energy +21 ± 1 kcal/mol; activation energy 79 ± 1 kcal/mol

CCOC#C[NH:1][CH:2](C)[CH3:3] → CCOC#C/[N:1]=[CH:2]\C.[CH4:3] (loss of methane): broken N1–H4, C2–C3; formed C3–H4; reaction energy +14 ± 1 kcal/mol; activation energy 89 ± 2 kcal/mol

ClC1C=C[C:1]O1.c1onnc1C(=[O:2])[OH:3] → Cl[C@@H]1C=C[C@@H:1]([O:2]C(c2conn2)=[O:3])O1 (addition): broken O3–H4; formed C1–O2, C1–H4; reaction energy -59 ± 1 kcal/mol; activation energy -11 ± 1 kcal/mol

C[NH:1][C:2]1(C(N)=S)C[O:3]1 → C/[N:1]=[C:2](/C[OH:3])C(N)=S (rearrangement): broken N1–H4, C2–O3; formed O3–H4; reaction energy -12 ± 1 kcal/mol; activation energy 29 ± 1 kcal/mol

C[NH:1][C:2]1(C(N)=S)C[O:3]1 → C/[N:1]=[C:2](\C[OH:3])C(N)=S (rearrangement): broken N1–H4, C2–O3; formed O3–H4; reaction energy -15 ± 1 kcal/mol; activation energy 59 ± 1 kcal/mol

C[NH:1]C1([C:2](N)=[S:3])CO1 → C[N:1]1[C@]2(CO2)[C@:2]1(N)[SH:3] (rearrangement): broken N1–H4; formed N1–C2, S3–H4; reaction energy +42 ± 1 kcal/mol; activation energy 60 ± 1 kcal/mol

C[NH:1]C1([C:2](=S)[NH2:3])CO1 → C[N:1]1[C@]2(CO2)[C@@:2]1([S-])[NH3+:3] (rearrangement): broken N1–H4; formed N1–C2, N3–H4; reaction energy +56 ± 1 kcal/mol; activation energy 65 ± 1 kcal/mol